Loss of hydrogen, calculated barrier and reaction energy (gas phase, no zero-point energy; products apart; closed-shell steps only; ±0.5 kcal/mol)

barrier, reaction energy in kcal/mol
CCC(C)(Cl)/C(O)=C/N → CCC(C)(Cl)C(=O)C=N.[H][H]: 78, 29
FC1=NCCN1 → FC1=NCC=N1.[H][H]: 72, 29
OC1=C(S)C(Br)C1 → OC1=CC(Br)C1=S.[H][H]: 75, 32
C=C(C)N[SiH3] → C=C(C)N=[SiH2].[H][H]: 84, 56
CC([BH2-][NH+]1OC2SC21)C#CCl → C[C@@H](C#CCl)B1N[C@H]2S[C@H]2O1.[H][H]: 30, -98
CC1(C)OCCC1S → CC1(C)OCCC1=S.[H][H]: 79, 29